[1,4] hydrogen shift, calculated (gas phase, electronic energies; closed-shell steps only; machine-learned potential)

reaction energy in eV
C=C=C(OC(=C)Cl)N(C)S>>C=C/C(OC(=C)Cl)=[N+](/C)[S-]  -0.91 ± 0.03
C#CCC1C(=O)N1S>>C#CCC1C(O)=[N+]1[S-]  0.93 ± 0.03
CC([SiH3])=C=C(C)N(C)N>>C/C([SiH3])=C\[C-](C)[N+](C)=N  -0.10 ± 0.03
C=C1CSN(CN)P1S>>CC1=P(=S)N(CN)SC1  0.09 ± 0.03
C=C(NN)C(C)=O>>C/C([O-])=C(/C)[NH+]=N  0.27 ± 0.02
C=NC(=C=CC)C(C)=O>>C#[N+]C(/C=C\C)=C(/C)[O-]  0.37 ± 0.03
COC1CN=C(C(C)=O)O1>>C=C([O-])C1=[NH+]CC(OC)O1  1.27 ± 0.03
CO/C(=C/Br)CF>>C=[O+][C-](CF)CBr  1.70 ± 0.02
C=C(NP)C(=O)CC>>CC/C([O-])=C(/C)[NH+]=P  0.47 ± 0.03
CNNC#CC(=O)CN>>C/N=[NH+]\[C-]=C\C(=O)CN  0.49 ± 0.03
C=C1SCN1C>>CC1=[N+](C)[CH-]S1  0.89 ± 0.02
CSC1=C(C#N)CC1=S>>C/[S+]=C1\C(=C=N)C=C1[S-]  2.43 ± 0.09